Calculated reactions, lowest barriers found (electronic energies, gas phase; relative to separate molecules; products apart, ions in contact; closed-shell steps only; from a machine-learned potential)

Reactions of C=C/C(C)=N/[OH2+]

| product | reaction energy (kJ/mol) | barrier (kJ/mol) |
|---|---|---|
| C=C[N+]#CC.O | -210 ± 2 | 9 ± 2 |
| C=C/C(C)=[NH+]/O | -120 ± 2 | 127 ± 2 |

Reactions of C[C@@H]1N[C@](C)(CF)[C@@H](C)O1

| product | reaction energy (kJ/mol) | barrier (kJ/mol) |
|---|---|---|
| C=CN[C@](C)(CF)[C@@H](C)O | +63 ± 3 | 290 ± 3 |
| C.C[C@H]1OC=N[C@]1(C)CF | +30 ± 3 | 403 ± 3 |
| C=CO[C@H](C)[C@](C)(N)CF | +70 ± 3 | 420 ± 3 |

Reactions of COC#CNO.C[Si](C)(C)C#N

| product | reaction energy (kJ/mol) | barrier (kJ/mol) |
|---|---|---|
| COC(=C=NO)C(=N)[Si](C)(C)C | -90 ± 4 | 96 ± 4 |